Isomers by computed energy, kcal/mol (electronic energies, gas phase; best shapes found; machine-learned potential, ±0.6 kcal/mol)

| isomer | energy |
|---|---|
| CCC1(O)CC(=S)S1 | 0.0 |
| CC/C(O)=C\C(=S)S | 1.8 |
| CCC(O)(S)C=C=S | 18.0 |

---

| isomer | energy |
|---|---|
| C[C@H]1CCS[C@](C)(F)O1 | 0.0 |
| C/C=C/CSC(C)(O)F | 12.5 |
| C=CCCSC(C)(O)F | 16.0 |
| C[C@@H](F)O[C@@H](C)CC=S | 20.1 |
| C=C[C@H](C)O[C@@](C)(F)S | 23.5 |
| C=C(F)SCCC(C)O | 25.1 |
| C=C(F)OC(C)CCS | 25.4 |

---

| isomer | energy |
|---|---|
| CC1=C/C(=C2/CCO2)C1F | 0.0 |
| C/C(C=C=C=CCO)=C/F | 4.1 |
| C/C(C=C=C1CCO1)=C/F | 6.7 |

---

| isomer | energy |
|---|---|
| CS/C(C(C)=O)=C(/C)Cl | 0.0 |
| C=C(Cl)/C(SC)=C(\C)O | 5.2 |
| C=C(O)/C(SC)=C(\C)Cl | 9.0 |
| CSC1=C(O)CC1(C)Cl | 9.4 |

---

| isomer | energy |
|---|---|
| [NH2+]=C/C=C\O[B-](F)(F)F | 0.0 |
| NC(F)/C=C\OB(F)F | 27.0 |
| [NH3+]C=C=CO[B-](F)(F)F | 46.6 |

---

| isomer | energy |
|---|---|
| COC/C(O)=C/C(=O)CCl | 0.0 |
| COCC(=O)CC(=O)CCl | 3.3 |
| COCC(=O)C/C(O)=C\Cl | 12.3 |
| CO/C=C(/O)CC(=O)CCl | 12.9 |
| COCC1(O)C/C(=C\Cl)O1 | 24.6 |
| CO/C=C1/CC(O)(CCl)O1 | 26.3 |